Isomers by computed energy, kJ/mol (gas phase, electronic energies; best shapes found; machine-learned potential, ±3 kJ/mol)

C/N=C(\C)C1(N)C=C(C)OC1 < C=C(CN)C1(N)C=C(C)OC1 < CC1=C[C@](N)([C@@]2(C)CN2)CO1 < CO/C(C)=C\C(=N)C1(C)CN1 < C=C=C[C@@](N)(CO)[C@@]1(C)CN1 < CC1=[C-][C@]([NH3+])([C@@]2(C)CN2)CO1
0, 22, 43, 117, 164, 311